Computed reactant, transition state and product (gas phase, electronic energies; machine-learned potential, ±0.5 kcal/mol)

CC1SC(Br)=C1Br → C/C=C(\Br)C(=S)Br (ring opening)

11
reactant, positions in Å
C -0.4 1.1 -1.0
C -0.3 -0.4 -0.5
S -1.5 -0.9 0.8
C 0.1 -1.0 1.6
Br 0.5 -1.5 3.3
C 0.8 -0.6 0.5
Br 2.6 -0.4 0.3
H -1.3 1.2 -1.6
H -0.4 1.7 -0.2
H 0.5 1.3 -1.6
H -0.3 -1.1 -1.3

11
transition state, 24.7 kcal/mol above the reactant
C -0.1 1.0 -1.3
C -0.2 -0.2 -0.5
S -1.8 -0.8 1.3
C -0.2 -1.0 1.7
Br 0.5 -1.9 3.2
C 0.6 -0.4 0.7
Br 2.4 0.1 0.8
H -1.0 1.1 -1.9
H 0.2 1.9 -0.8
H 0.7 0.8 -2.1
H -0.7 -1.1 -0.9

11
product, -1.0 kcal/mol relative to the reactant
C 0.4 0.7 -1.6
C -0.3 -0.0 -0.5
S -2.2 -1.0 1.9
C -0.6 -0.9 1.8
Br 0.5 -2.0 2.9
C 0.2 -0.2 0.8
Br 1.8 0.7 1.3
H -0.4 1.0 -2.3
H 0.9 1.6 -1.2
H 1.1 0.1 -2.1
H -1.2 -0.6 -0.7

Changing bonds at start, saddle and product (Å; atoms numbered as listed): C2–S3 1.86, 2.49, 3.20